Computed activation energies (electronic energies, gas phase; relative to separate molecules; closed-shell steps only)

# C=C=CC(=C)C
→ C=C1C=C(C)C1: Ea = 160 ± 1 kJ/mol
→ C#CC=C(C)C: Ea = 213 ± 1 kJ/mol

---

# CC1ONC=C1S
→ C[C@@H]1O[C@]1(S)C=N: Ea = 144 ± 2 kJ/mol
→ C[C@@H]1ON[C@@H]2S[C@H]12: Ea = 190 ± 2 kJ/mol
→ C.Sc1cnoc1: Ea = 278 ± 2 kJ/mol

---

# C/C(S)=C/C#N.NNC#CCl
→ CC1(S)C(C#N)C(Cl)=[C-][NH+]1N: Ea = 97 ± 3 kJ/mol
→ C[C@@H](S)[C@H](C#N)C(Cl)=C=NN: Ea = 116 ± 3 kJ/mol

---

# CCC(C)(Br)C(C)(C)C#N
→ Br.C=C(CC)C(C)(C)C#N: Ea = 201 ± 3 kJ/mol
→ Br.C/C=C(\C)C(C)(C)C#N: Ea = 207 ± 3 kJ/mol
→ Br.C/C=C(/C)C(C)(C)C#N: Ea = 222 ± 3 kJ/mol
→ C=C(C)C(C)(Br)CC.[C-]#[NH+]: Ea = 381 ± 3 kJ/mol

---

# NC1=C=C(Cl)CCO1
→ N=C1C=C(Cl)CCO1: Ea = 109 ± 2 kJ/mol
→ C=C.NC(=O)C#CCl: Ea = 168 ± 2 kJ/mol
→ C=C(Cl)C#CN.C=O: Ea = 199 ± 2 kJ/mol
→ NC#CC(Cl)CC=O: Ea = 267 ± 2 kJ/mol

---

# C=C1NCC(N)[SiH2]C1=O
→ CC1=[NH+]CC(N)[SiH]=C1[O-]: Ea = 234 ± 3 kJ/mol
→ C=C(N)[SiH2]C(=O)C(C)=N: Ea = 257 ± 3 kJ/mol
→ CC1=NCC(N)[SiH2]C1=O: Ea = 267 ± 3 kJ/mol
→ C[C@@]12NC[C@@H](N1)[SiH2]C2=O: Ea = 275 ± 3 kJ/mol
→ C=NC(=C)C(=O)[SiH2]CN: Ea = 296 ± 9 kJ/mol
→ C=C1N2C[C@@H](N)[SiH2][C@@]12O: Ea = 311 ± 3 kJ/mol
→ C=C1[CH-]O[SiH]2C(N)C[NH+]12: Ea = 315 ± 3 kJ/mol
→ C=C(NC)C(=O)[SiH2]C=N: Ea = 410 ± 3 kJ/mol

---

# C/C(O)=C\P.C=C1CCPC1
→ CC(=O)[C@@H](P)[C@@]1(C)CCPC1: Ea = 121 ± 3 kJ/mol
→ CC(=O)[C@@H](P)[C@]1(C)CCPC1: Ea = 122 ± 3 kJ/mol
→ C[C@@]1([C@](C)(O)C=P)CCPC1: Ea = 129 ± 3 kJ/mol

---

# ClC1=NCC1Cl.PSC1=NCC1
→ PS[C@@]1([C@@]2(Cl)NC[C@@H]2Cl)CC=N1: Ea = 160 ± 4 kJ/mol